Computed reactions and their energies (gas phase, no zero-point energy; products apart; from a machine-learned potential, ±0.6 kcal/mol)

ClCC/[CH:2]=[CH:1]/[SH:3]>>ClCC[CH:2]1[CH2:1][S:3]1
broken S3-H4; formed C1-H4, C2-S3
reaction energy -4.0 kcal/mol

ClCC/[CH:1]=C/[SH:2]>>ClCC[CH2:1]C=[S:2]
broken S2-H3; formed C1-H3
reaction energy -1.4 kcal/mol

C#CC/C=C/S([CH3:1])=[O:2]>>C#CC/C=C/[S+]([CH2-:1])[OH:2]
broken C1-H3; formed O2-H3
reaction energy 29.8 kcal/mol

C#CC/C=[CH:1]/S(C)=[O:2]>>C#CC/C=[C-:1]/[S+](C)[OH:2]
broken C1-H3; formed O2-H3
reaction energy 38.3 kcal/mol

C[S:3](/[CH:1]=[CH:2]/C[C:5]#[CH:6])=[O:4]>>C[S:3][C@H:1]1[C@@H:2]2C[C@:5]12[CH:6]=[O:4]
broken S3-O4; formed C1-C5, C2-C5, O4-C6
reaction energy -17.3 kcal/mol

CS(=O)/[CH:1]=[CH:2]/[CH2:3]C#[CH:4]>>C(=[CH2:3])=[CH2:4].CS(=O)[C:1]#[CH:2]
broken C1-H5, C2-C3; formed C4-H5
reaction energy 43.5 kcal/mol

CS(=O)/C=C/[CH2:1][C:2]#[CH:3]>>CS(=O)/C=C/[CH:1]1[CH:2]=[CH:3]1
broken C1-H4; formed C1-C3, C2-H4
reaction energy 17.0 kcal/mol